Computed barriers and reaction energies (gas phase, electronic energies; reactants and products apart; from a machine-learned potential, ±0.04 eV)

F[c:3]1nc[cH:4]n1Br.O=C1N[C:2](=[CH2:1])S1>>O=C1N[C@:2]2(S1)[CH2:1][C@@:3]1(F)N=C[C@@H:4]2N1Br
formed C1-C3, C2-C4
energy change -0.84 eV; activation energy 1.04 eV

F[c:3]1nc[cH:4]n1Br.O=C1N[C:2](=[CH2:1])S1>>O=C1N[C@:2]2(S1)[CH2:1][C@@H:4]1C=N[C@@:3]2(F)N1Br
formed C1-C4, C2-C3
energy change -0.77 eV; activation energy 1.11 eV

C=C1[NH:1][C:2](=O)[S:3]1.Fc1nccn1Br>>C=C([N:1]=[C:2]=O)[SH:3].Fc1nccn1Br
broken N1-H4, C2-S3; formed S3-H4
energy change 0.08 eV; activation energy 1.35 eV

Fc1n[cH:3][cH:4]n1Br.O=C1SC(=[CH2:1])[NH:2]1>>O=C1SC([CH2:1][CH:3]2N=C(F)N(Br)[CH2:4]2)=[N:2]1
broken N2-H5; formed C1-C3, H5-C4
energy change -0.35 eV; activation energy 1.69 eV

Fc1n[cH:4][cH:5]n1Br.O=[C:2]1NC(=[CH2:1])[S:3]1>>O=[C:2]1NC(=[S:3])[CH2:1][C@@H:4]2N=C(F)N(Br)[C@H:5]12
broken C2-S3; formed C1-C4, C2-C5
energy change -1.47 eV; activation energy 1.89 eV